Calculated start, saddle point and product (gas phase, electronic energies; ±0.7 kcal/mol)

CON(C(=S)Cl)C(F)=C=S → CO[n+]1c(Cl)sc([S-])c1F (ring closure (ring of 5))

13
reactant, positions in Å
C -1.1 1.6 -0.7
O -0.9 0.7 0.4
N 0.2 -0.1 0.2
C 1.4 0.3 0.7
S 2.8 -0.6 0.7
Cl 1.3 1.8 1.5
C -0.0 -1.4 -0.3
F -0.5 -1.5 -1.5
C 0.1 -2.5 0.5
S 0.5 -3.7 1.4
H -2.0 2.1 -0.4
H -0.3 2.3 -0.8
H -1.3 1.0 -1.6

13
transition state, 1.9 kcal/mol above the reactant
C -1.1 1.6 -0.8
O -0.9 0.8 0.4
N 0.2 -0.0 0.3
C 1.3 0.3 0.9
S 2.6 -0.7 1.2
Cl 1.3 2.0 1.4
C -0.1 -1.4 -0.1
F -1.0 -1.4 -1.0
C 0.4 -2.5 0.4
S 0.9 -3.9 0.7
H -2.0 2.2 -0.6
H -0.2 2.2 -0.9
H -1.2 0.9 -1.7

13
product, -14.2 kcal/mol relative to the reactant
C -1.0 1.4 -1.1
O -1.1 0.9 0.3
N -0.0 0.1 0.5
C 1.1 0.4 1.1
S 2.1 -0.9 1.3
Cl 1.4 2.0 1.7
C -0.1 -1.3 0.2
F -1.2 -1.6 -0.5
C 1.0 -2.0 0.5
S 1.3 -3.7 0.3
H -1.9 2.1 -1.1
H -0.1 2.0 -1.2
H -1.1 0.6 -1.8

Changing bonds at start, saddle and product (Å; atoms numbered as listed): S5–C9 3.25, 2.91, 1.79


NN1CCC=C1F → N/N=C(\F)C1CC1 ([1,3] shift of a group)

14
reactant, positions in Å
N -0.1 -2.1 -0.3
N 0.5 -0.8 0.0
C 0.2 0.2 -1.1
C 0.2 1.5 -0.4
C -0.3 1.2 1.0
C -0.1 -0.1 1.1
F -0.3 -0.9 2.2
H -1.1 -2.1 -0.1
H 0.4 -2.7 0.3
H -0.7 -0.1 -1.6
H 1.0 0.1 -1.8
H -0.5 2.2 -0.9
H 1.2 2.0 -0.4
H -0.6 1.8 1.7

14
transition state, 58.4 kcal/mol above the reactant
N 0.3 -2.3 0.5
N 0.6 -1.0 0.3
C -0.1 0.6 -1.6
C 0.2 1.6 -0.6
C -0.5 1.1 0.7
C -0.3 -0.2 1.0
F -0.9 -0.8 2.1
H -0.2 -2.6 1.2
H 1.1 -2.9 0.3
H -1.0 0.1 -1.7
H 0.5 0.6 -2.6
H -0.2 2.5 -0.8
H 1.3 1.7 -0.4
H -1.1 1.7 1.3

14
product, 2.2 kcal/mol relative to the reactant
N 0.6 -2.4 1.2
N 0.7 -1.1 0.6
C -0.7 0.9 -1.5
C 0.6 1.4 -0.9
C -0.5 0.9 0.0
C -0.3 -0.4 0.7
F -1.4 -0.7 1.4
H -0.1 -2.4 2.0
H 1.5 -2.7 1.5
H -0.7 -0.0 -2.0
H -1.4 1.7 -1.9
H 0.8 2.5 -0.9
H 1.5 0.8 -1.0
H -1.0 1.7 0.6

Bond lengths, start to saddle to product (Å; atoms in order): N2–C3 1.47, 2.56, 3.25; C3–C5 2.37, 2.44, 1.51


C=C=C(F)[C@@H]1C[C@@]1(N)CC → C=C/C(F)=C/CC(=N)CC

22
reactant, positions in Å
C -3.3 1.9 0.3
C -2.5 0.8 0.2
C -1.8 -0.3 0.1
F -2.1 -1.4 0.9
C -0.6 -0.4 -0.7
C 0.0 -1.8 -1.0
C 0.8 -0.9 -0.1
N 0.9 -1.2 1.3
C 2.0 -0.2 -0.6
C 2.3 1.1 0.1
H -4.1 2.0 -0.4
H -3.1 2.6 1.0
H -0.5 0.3 -1.5
H -0.5 -2.6 -0.5
H 0.4 -2.0 -1.9
H 0.8 -0.4 1.9
H 0.1 -1.8 1.6
H 2.8 -0.9 -0.5
H 1.9 -0.0 -1.7
H 3.2 1.6 -0.3
H 2.5 1.0 1.2
H 1.4 1.8 0.1

22
transition state, 35.0 kcal/mol above the reactant
C -2.1 1.8 1.1
C -1.6 0.6 0.8
C -1.8 -0.5 -0.1
F -2.3 -1.6 0.5
C -0.9 -0.7 -1.1
C 0.0 -1.9 -1.0
C 0.8 -1.0 -0.1
N 0.5 -0.9 1.2
C 1.8 -0.1 -0.6
C 1.8 1.3 -0.1
H -2.9 2.3 0.6
H -1.6 2.3 1.9
H -0.6 0.1 -1.7
H -0.5 -2.8 -0.6
H 0.5 -2.2 -1.9
H -0.4 -0.0 1.3
H -0.1 -1.7 1.5
H 2.8 -0.6 -0.4
H 1.8 -0.1 -1.7
H 2.6 1.9 -0.5
H 1.9 1.3 1.0
H 0.8 1.8 -0.4

22
product, -27.5 kcal/mol relative to the reactant
C -2.7 2.3 -0.3
C -2.5 1.4 0.7
C -1.8 0.1 0.5
F -2.2 -0.8 1.3
C -0.8 -0.2 -0.4
C -0.2 -1.5 -0.6
C 1.2 -1.6 -0.0
N 1.7 -2.4 0.8
C 2.2 -0.5 -0.6
C 2.4 0.6 0.3
H -2.4 2.1 -1.3
H -3.2 3.2 -0.1
H -0.5 0.6 -1.1
H -0.8 -2.3 -0.0
H -0.2 -1.8 -1.6
H -2.8 1.6 1.7
H 0.9 -3.0 1.2
H 3.1 -1.1 -0.8
H 1.8 -0.2 -1.6
H 3.1 1.3 -0.1
H 2.8 0.2 1.3
H 1.5 1.1 0.6

Changing bonds at start, saddle and product (Å; atoms numbered as listed): C5–C7 1.53, 2.01, 2.51; N8–H16 1.01, 1.26, 6.01; C2–H16 3.91, 1.51, 1.08